Isomers, calculated energies in kcal/mol (electronic energies, gas phase; best shapes found; ±0.5 kcal/mol)

| isomer | energy |
|---|---|
| C/C(F)=C(/O)C#N | 0.0 |
| C/C(F)=C(\O)C#N | 2.9 |
| N=C1CC(F)=C1O | 21.4 |
| C=C=C(O)C(=N)F | 24.2 |
| C=C(F)C(O)=C=N | 31.8 |
| C=C(F)C1(O)C=N1 | 40.8 |
| C=C(F)C([O-])=C=[NH2+] | 42.2 |
| C/C(F)=C(\[O-])C#[NH+] | 49.8 |

---

| isomer | energy |
|---|---|
| CCC(=S)/N=C(\C)CC | 0.0 |
| C=C(CC)/N=C(\S)CC | 6.3 |
| CCC1=NC(S)(CC)C1 | 13.4 |